Easiest reactions found, calculated (electronic energies, gas phase; relative to separate molecules; products apart, ions in contact; closed-shell steps only)

**C1=CC2OC=C2CN1**
→ O=CC1=CC=CNC1: barrier 43 ± 2 kJ/mol   ΔE = -165 ± 2 kJ/mol
→ C#CCN/C=C\C=O: barrier 299 ± 2 kJ/mol   ΔE = -14 ± 2 kJ/mol

**C=CCO/C=C(\C)N**
→ C=CCC(C)(N)C=O: barrier 108 ± 2 kJ/mol   ΔE = -81 ± 2 kJ/mol
→ C=C[CH-]/[O+]=C\C(C)N: barrier 266 ± 2 kJ/mol   ΔE = 160 ± 2 kJ/mol
→ C=CCO/C=C(\[CH2-])[NH3+]: barrier 325 ± 2 kJ/mol   ΔE = 276 ± 2 kJ/mol

**C=C(F)C(=C)Br.COc1nccnn1**
→ C=C(F)[C@@]1(Br)C[C@]2(OC)N=C[C@H]1N=N2: barrier 111 ± 4 kJ/mol   ΔE = -47 ± 4 kJ/mol
→ COC1=N[C@@H]2CC(F)=C(Br)C[C@@H]2N=N1: barrier 155 ± 4 kJ/mol   ΔE = -78 ± 4 kJ/mol
→ C=C(Br)[C@@]1(F)CN2N=C[C@@H]1N=C2OC: barrier 166 ± 4 kJ/mol   ΔE = -1 ± 4 kJ/mol
→ COc1nncc(C/C(F)=C(\C)Br)n1: barrier 188 ± 9 kJ/mol   ΔE = -113 ± 4 kJ/mol
→ C=C(F)/C(Br)=C/C1C=NNC(OC)=N1: barrier 211 ± 4 kJ/mol   ΔE = -61 ± 4 kJ/mol
→ C=C(F)/C(Br)=C\C1(OC)N=CCN=N1: barrier 226 ± 4 kJ/mol   ΔE = 70 ± 4 kJ/mol

**CN=C=C1BCN1N**
→ CN=C=C1[BH-]2C[N+]21N: barrier 67 ± 2 kJ/mol   ΔE = 66 ± 2 kJ/mol
→ CN=C=CBCN=N: barrier 129 ± 9 kJ/mol   ΔE = -103 ± 2 kJ/mol
→ C/N=C(\N)C1=NCB1: barrier 173 ± 2 kJ/mol   ΔE = -164 ± 2 kJ/mol

**O=C(O)C1(/N=N/S)CO1**
→ O=C(O)C1(NN=S)CO1: barrier 123 ± 3 kJ/mol   ΔE = -12 ± 3 kJ/mol
→ N#[N+]C1(C(=O)O)CO1.[SH-]: barrier 169 ± 9 kJ/mol   ΔE = 165 ± 9 kJ/mol

**NCCN(C=O)CS**
→ NCC[NH+](C=O)C[S-]: barrier 193 ± 2 kJ/mol   ΔE = 167 ± 2 kJ/mol
→ OC1NCCN1CS: barrier 200 ± 3 kJ/mol   ΔE = 31 ± 2 kJ/mol
→ NCC/[N+](=C\O)C[S-]: barrier 234 ± 2 kJ/mol   ΔE = 124 ± 2 kJ/mol
→ C=S.NCC/N=C\O: barrier 236 ± 2 kJ/mol   ΔE = 153 ± 2 kJ/mol
→ C=CN(C=O)CS.N: barrier 275 ± 2 kJ/mol   ΔE = 46 ± 2 kJ/mol
→ C=CN.O/C=N/CS: barrier 276 ± 2 kJ/mol   ΔE = 117 ± 2 kJ/mol
→ C=CN.O=CNCS: barrier 371 ± 2 kJ/mol   ΔE = 63 ± 2 kJ/mol

**C[C@@]12C[C@@H]1CN=C2Br**
→ C=C/C(C)=C(/Br)N=C: barrier 232 ± 9 kJ/mol   ΔE = 71 ± 2 kJ/mol
→ CC1=C(Br)N=CCC1: barrier 236 ± 3 kJ/mol   ΔE = -27 ± 2 kJ/mol
→ CC1=C(Br)NC=CC1: barrier 270 ± 2 kJ/mol   ΔE = -31 ± 2 kJ/mol
→ CC1=C(Br)NCC=C1: barrier 322 ± 2 kJ/mol   ΔE = -16 ± 2 kJ/mol

**CCC(Cl)/C(=C\F)OC**
→ C/C=C/C(=C\F)OC.Cl: barrier 233 ± 3 kJ/mol   ΔE = 61 ± 3 kJ/mol
→ C/C=C\C(=C/F)OC.Cl: barrier 258 ± 3 kJ/mol   ΔE = 73 ± 3 kJ/mol
→ CC[C@@H](Cl)C(=O)[C@@H](C)F: barrier 314 ± 3 kJ/mol   ΔE = -106 ± 3 kJ/mol
→ CC[C@@H](Cl)[C@H]1OC[C@@H]1F: barrier 346 ± 9 kJ/mol   ΔE = -15 ± 3 kJ/mol

**CC#CC(/N=C/C)=C1\CC1C**
→ CC#N.CC=C=C=C1CC1C: barrier 215 ± 3 kJ/mol   ΔE = 52 ± 3 kJ/mol

**C=C1CC=CP1.CC(C)SC=O**
→ CC(C)SC(O)CC1=PC=CC1: barrier 112 ± 4 kJ/mol   ΔE = -68 ± 4 kJ/mol
→ C=C1C[C@@H]([C@H](O)SC(C)C)C=P1: barrier 123 ± 4 kJ/mol   ΔE = -53 ± 4 kJ/mol
→ C=C1C=C[C@@H]([C@@H](O)SC(C)C)P1: barrier 165 ± 4 kJ/mol   ΔE = -45 ± 4 kJ/mol

**C#CC(C=O)COC**
→ COCC=C=CC=O: barrier 233 ± 2 kJ/mol   ΔE = -25 ± 1 kJ/mol
→ COCc1ccoc1: barrier 234 ± 1 kJ/mol   ΔE = -138 ± 1 kJ/mol
→ COCC1=C=COC1: barrier 249 ± 1 kJ/mol   ΔE = 133 ± 1 kJ/mol
→ C#C/C(=C\O)COC: barrier 284 ± 1 kJ/mol   ΔE = 0 ± 1 kJ/mol

**C=C1C=NC/C1=C/CC**
→ C/C=C/C1=C(C)C=NC1: barrier 142 ± 3 kJ/mol   ΔE = -38 ± 3 kJ/mol
→ C=CC1=C(CC)C=NC1: barrier 284 ± 3 kJ/mol   ΔE = -25 ± 3 kJ/mol